Computed reactions and barriers (gas phase, no zero-point energy; relative to separate molecules; products apart, ions in contact; closed-shell steps only)

CS[C@](C)(CF)[C@@H:1]([NH2:2])[F:3] → CSC(C)(CF)[CH:1]=[NH:2].[FH:3] (loss of hydrogen fluoride): broken C1–F3, N2–H4; formed F3–H4; ΔE 14 ± 1 kcal/mol, barrier 41 ± 1 kcal/mol

CS[C@@:1](CF)([CH3:2])[C@@H:3](N)[F:4] → CS[C@@:1](CF)([C@H:3](N)[CH3:2])[F:4] (rearrangement): broken C1–C2, C3–F4; formed C1–F4, C2–C3; ΔE 7 ± 1 kcal/mol, barrier 82 ± 1 kcal/mol

C[S:1][C@:2](C)(CF)[C@@H:3](N)F → C[S:1][C@@:3](N)(F)[C@H:2](C)CF (rearrangement): broken S1–C2, C3–H4; formed S1–C3, C2–H4; ΔE 0 ± 1 kcal/mol, barrier 93 ± 1 kcal/mol

CS[C@:1](C)(CF)[C@H:2](F)[NH2:3] → CS[CH:1](C)CF.F[CH:2]=[NH:3] (fragmentation): broken C1–C2, N3–H4; formed C1–H4; ΔE 19 ± 1 kcal/mol, barrier 102 ± 1 kcal/mol

CN(N)[PH]#[N+:3][S-:4].CO[c:1]1nc[cH:2]nn1 → CO[C@@:1]12N=C[C@@H:2](N=N1)[S:4][N:3]2PN(C)N ([4+2] cycloaddition): formed C1–N3, C2–S4; ΔE -14 ± 2 kcal/mol, barrier 8 ± 2 kcal/mol

CN(N)[PH:2]#[N+][S-].COc1nnc[cH:1]n1 → CN(N)/[P:2]=N/[S-].COC1=N[CH2:1]C=[N+]=N1 (hydrogen transfer between molecules): broken P2–H3; formed C1–H3; ΔE 16 ± 2 kcal/mol, barrier 38 ± 2 kcal/mol

CC1=[C:1](C)[CH:2](C)[O:3][C:4]1=N → CC([CH:1](C)[C:2](C)=[O:3])=[C:4]=N (rearrangement): broken C2–H5, O3–C4; formed C1–H5; ΔE 26 ± 1 kcal/mol, barrier 66 ± 1 kcal/mol

CC1=C(C)[C:2](=[NH:3])[O:1]C1C → C/C(=C(\C)[C:2]#[N:3])C(C)[OH:1] (rearrangement): broken O1–C2, N3–H4; formed O1–H4; ΔE 13 ± 1 kcal/mol, barrier 73 ± 1 kcal/mol

CC1=C(C)[CH:1]([CH3:2])[O:3]C1=N → C/C(C(=N)[OH:3])=C(\C)[CH:1]=[CH2:2] (rearrangement): broken C1–O3, C2–H4; formed O3–H4; ΔE 23 ± 1 kcal/mol, barrier 75 ± 1 kcal/mol

CC1=[C:1](C)[C:2](=[NH:3])OC1C → C/C(C(C)O[C:2]#[N:3])=[CH:1]\C (rearrangement): broken C1–C2, N3–H4; formed C1–H4; ΔE 30 ± 1 kcal/mol, barrier 110 ± 1 kcal/mol

CS/[C:1](Cl)=C\[OH:2] → CS[CH:1](Cl)C=[O:2] (rearrangement): broken O2–H3; formed C1–H3; ΔE -3 ± 1 kcal/mol, barrier 64 ± 1 kcal/mol

Cl/C(=C/[OH:3])[S:2][CH3:1] → ClC(C=[O:3])=[S:2].[CH4:1] (loss of methane): broken C1–S2, O3–H4; formed C1–H4; ΔE 13 ± 1 kcal/mol, barrier 64 ± 1 kcal/mol

CS/C(Cl)=[CH:1]\[OH:2] → CSC(Cl)=[C:1]=[O:2].[H:3][H:4] (loss of hydrogen): broken C1–H3, O2–H4; formed H3–H4; ΔE 35 ± 1 kcal/mol, barrier 96 ± 1 kcal/mol